Easiest reactions found, calculated (electronic energies, gas phase; reactants and products apart; closed-shell steps only)

reaction, barrier, reaction energy (kcal/mol)
CC/N=C(\F)C(F)F >> CCN=C=C(F)F.F  62.9 ± 0.6  44.3 ± 0.6
CC/N=C(\F)C(F)F >> CCNC(F)=C(F)F  74.4 ± 0.6  19.7 ± 0.6
CC/N=C(\F)C(F)F >> C=C.N=C(F)C(F)F  80.2 ± 0.6  22.2 ± 0.6
CC/N=C(\F)C(F)F >> C/C=N/C(F)=C/F.F  93.2 ± 0.6  19.9 ± 0.6
CC/N=C(\F)C(F)F >> F.FC(F)C1=NCC1  95.4 ± 0.6  21.9 ± 0.6
CC/N=C(\F)C(F)F >> FC(F)F.[C-]#[N+]CC  100.4 ± 0.6  14.2 ± 0.6
CN(BN)CC(C)(C)O >> C=C(C)CN(C)BN.O  70.8 ± 0.6  15.2 ± 0.6
CN(BN)CC(C)(C)O >> C.CC(=O)CN(C)BN  87.2 ± 0.6  8.8 ± 0.6
CN(BN)CC(C)(C)O >> CC(C)=O.CN(C)BN  93.6 ± 0.6  11.6 ± 0.6
CN(BN)CC(C)(C)O >> CCC(C)(O)N(C)BN  111.0 ± 0.6  -1.3 ± 0.6
C#COCOC.NC(O)C[SiH3] >> C=C(OCOC)OC(N)C[SiH3]  43.0 ± 0.8  -42.1 ± 0.8
C#COCOC.NC(O)C[SiH3] >> COCO[C]COC(N)C[SiH3]  56.9 ± 0.8  6.4 ± 0.8
C#COCOC.NC(O)C[SiH3] >> C.C#COCO[SiH2]CC(N)O  76.1 ± 0.8  -44.3 ± 0.8
C[C@@H]1CC[C@]1(F)CCl >> CC1=C(CCl)CC1.F  61.3 ± 0.6  16.2 ± 0.6
C[C@@H]1CC[C@]1(F)CCl >> C[C@@H]1CC[C@](F)(Cl)C1  61.8 ± 0.6  -19.9 ± 0.6
C[C@@H]1CC[C@]1(F)CCl >> CC1CC/C1=C\Cl.F  62.7 ± 0.6  17.5 ± 0.6
C[C@@H]1CC[C@]1(F)CCl >> CC1CC=C1CCl.F  63.0 ± 0.6  19.0 ± 0.6
C=C=C1[C@@H](C)CN[C@@H]1F >> C=C=C1C=NCC1C.F  36.2 ± 0.6  8.0 ± 0.6
C=C=C1[C@@H](C)CN[C@@H]1F >> C=CCNC(F)C#CC  56.4 ± 0.6  21.0 ± 0.6
C=C=C1[C@@H](C)CN[C@@H]1F >> C=C/C(=C/F)C(C)C=N  70.8 ± 0.6  2.4 ± 0.6
C=C=C1[C@@H](C)CN[C@@H]1F >> C=[C-]C1=C(C)C[NH2+]C1F  76.9 ± 0.6  66.4 ± 0.6
C=C=C1[C@@H](C)CN[C@@H]1F >> C=C/C(=C\C)C(F)N=C  78.7 ± 2.1  4.1 ± 0.6
C=C=C1[C@@H](C)CN[C@@H]1F >> C=C=CC(C)C/N=C\F  81.4 ± 0.6  12.8 ± 0.6
C=C=C=C(Br)C(C)C >> Br.C=C=C=C=C(C)C  57.5 ± 2.1  25.5 ± 0.7
C=C=C=C(Br)C(C)C >> C=CC.C=CC#CBr  59.2 ± 0.6  26.6 ± 0.6
C=C=C=C(Br)C(C)C >> CC#C[C@@]1(Br)C[C@@H]1C  75.8 ± 0.6  -0.4 ± 0.6
C=C=C=C(Br)C(C)C >> CC#C[C@@]1(Br)C[C@H]1C  75.8 ± 0.6  -1.0 ± 0.6
C=C=C=C(Br)C(C)C >> C=C=C=CC(C)(C)Br  76.9 ± 0.7  -2.2 ± 0.6
C=C=C=C(Br)C(C)C >> C=C=C1C[C@@H](C)[C@@H]1Br  77.4 ± 2.1  -3.3 ± 0.6
OC#CC1(F)CCOC1 >> F.O=C=C=C1CCOC1  47.1 ± 0.6  -7.0 ± 0.6
OC#CC1(F)CCOC1 >> F.OC#CC1=CCOC1  57.1 ± 0.6  9.6 ± 0.7
OC#CC1(F)CCOC1 >> O=C=CC1(F)CCOC1  61.1 ± 0.6  -32.2 ± 0.6
OC#CC1(F)CCOC1 >> F.OC#CC1=COCC1  62.6 ± 0.7  6.0 ± 0.6
OC#CC1(F)CCOC1 >> C=CC(F)(C#CO)CO  81.0 ± 0.6  9.0 ± 0.6
OC#CC1(F)CCOC1 >> CCC(F)(C#CO)C=O  84.9 ± 2.1  -1.6 ± 0.6
OC#CC1(F)CCOC1 >> CCOCC(F)=C=C=O  87.6 ± 2.1  -7.2 ± 0.6
COC(C)=C=C=C=N >> C=O.CC#CC=C=N  50.8 ± 0.6  4.5 ± 0.6
COC(C)=C=C=C=N >> C=C(C#CC=N)OC  55.4 ± 0.6  -11.0 ± 0.6
COC(C)=C=C=C=N >> CC(=O)C(C)=C=C=N  56.5 ± 2.1  -32.7 ± 0.6
COC(C)=C=C=C=N >> COC1(C)C2=C1C2=N  58.9 ± 0.6  43.7 ± 0.7
COC(C)=C=C=C=N >> C=C(C#C[C]N)OC  74.8 ± 0.6  17.1 ± 0.6
COC(C)=C=C=C=N >> C=C=C=C=C=N.CO  80.7 ± 0.6  29.0 ± 0.6
C=C(S)C(=O)O.CCC1[BH2-][NH+]1S >> CCC1[BH2-][NH+]1SCC(S)=C(O)O  50.4 ± 0.9  -5.9 ± 0.8
C=C[C@@H](C(=C)C(C)=S)[C@H](C)Cl >> C=C1S[C@@H](C)[C@H]([C@H](C)Cl)C1=C  46.1 ± 0.8  -18.6 ± 0.8
C=C[C@@H](C(=C)C(C)=S)[C@H](C)Cl >> CC(=S)[C@@]12CC[C@@H]1[C@@H]2[C@H](C)Cl  48.9 ± 2.1  7.9 ± 0.8
C=C[C@@H](C(=C)C(C)=S)[C@H](C)Cl >> C=C[C@@H](C(=C)C(=C)S)[C@H](C)Cl  60.3 ± 0.8  8.0 ± 0.8
ClC1=NC1(Cl)Cl.N#CC1(Br)C=C1 >> ClC1=NC1(Cl)/N=C(\Cl)C1(Br)C=C1  27.2 ± 0.8  -13.2 ± 0.8
ClC1=NC1(Cl)Cl.N#CC1(Br)C=C1 >> ClC1=NC(C2(Br)C=C2)=NC1(Cl)Cl  43.0 ± 2.2  -48.7 ± 0.8
C=C(O)C(C)(N)[Si](C)(N)N >> C/C(N)=C(/C)O.C[Si](=N)N  50.4 ± 0.8  45.6 ± 0.7
C=C(O)C(C)(N)[Si](C)(N)N >> C/C(N)=C(\C)O.C=[Si](N)N  58.0 ± 0.7  48.1 ± 0.7
C=C(O)C(C)(N)[Si](C)(N)N >> C=C(O[Si](C)(N)N)C(C)N  65.3 ± 0.7  -27.5 ± 0.7
C=C(O)C(C)(N)[Si](C)(N)N >> C=C([O-])C(C)=[NH2+].C[SiH](N)N  65.7 ± 0.7  37.3 ± 0.7
C=C(O)C(C)(N)[Si](C)(N)N >> C#CC(C)(N)[Si](C)(N)N.O  82.4 ± 0.7  30.1 ± 0.7
C=C(O)C(C)(N)[Si](C)(N)N >> C=C=O.CC(N)[Si](C)(N)N  86.0 ± 0.7  21.0 ± 0.7